[1,4] shift of a group, calculated (gas phase, electronic energies; closed-shell steps only; machine-learned potential)

barrier in kcal/mol
C=NN(C)SC → CC/N=[N+](/C)[S-]: 51.7 ± 0.4
CSC(=S)N1NO1 → CSC1=[N+]([O-])NS1: 25.6 ± 2.1
C=C(F)SC#CCC → C=C=[S+]/[C-]=C(\F)CC: 72.6 ± 0.6
CC(F)O/C(F)=C(\N)F → C/C=[O+]/[C-](F)C(N)(F)F: 70.3 ± 0.6
C/C(N=S)=C(/Cl)N=O → CC(=C=N[O-])/N=[S+]\Cl: 15.8 ± 2.2